Computed reactions, easiest found (electronic energies, gas phase; products apart; from a machine-learned potential, ±0.4 kcal/mol)

From O=C(O)C(=O)CCCO

| product | barrier (kcal/mol) | reaction energy (kcal/mol) | kind |
|---|---|---|---|
| O=C1OC1(O)CCCO | 38.6 | 26.8 |  |
| O=C(O)CCCO.[C-]#[O+] | 60.3 | -1.1 | loss of carbon monoxide |
| OCC/C=C1/OC1(O)O | 66.4 | 48.4 |  |
| C=CCC(=O)C(=O)O.O | 75.0 | 14.1 | loss of water |
| O=C(O)/C(O)=C/CCO | 78.0 | 3.0 | [1,3] hydrogen shift |
| C=CCO.O=CC(=O)O | 78.5 | 33.4 |  |
| O=C=O.O=CCCCO | 79.3 | -5.4 | loss of carbon dioxide |
| O=C1CCC(O)C1(O)O | 86.0 | 0.6 |  |
| C=O.CCC(=O)C(=O)O | 98.6 | 17.9 | loss of formaldehyde |

From C[C@@H](O)[C@]1(N)CPO1

| product | barrier (kcal/mol) | reaction energy (kcal/mol) | kind |
|---|---|---|---|
| CC(O)C(=[NH2+])CP[O-] | 16.0 | 6.9 | ring opening |

From O=CCC(=O)CC(=O)O

| product | barrier (kcal/mol) | reaction energy (kcal/mol) | kind |
|---|---|---|---|
| C=C(O)CC=O.O=C=O | 29.5 | 3.5 | loss of carbon dioxide |
| O=C1C=COC(O)(O)C1 | 35.3 | 6.8 |  |
| O=C1C=C(O)OC(O)C1 | 35.9 | 6.7 |  |
| O=CCC(=O)C=C(O)O | 42.2 | 5.0 |  |
| C=CO.O=C=CC(=O)O | 49.4 | 30.1 |  |
| O=C/C=C1/CC(O)(O)O1 | 54.0 | 28.3 |  |
| O=C(O)/C=C1/CC(O)O1 | 57.9 | 18.6 |  |
| O=C/C=C(/O)CC(=O)O | 59.5 | 1.8 | [1,3] hydrogen shift |
| O=CC/C(O)=C\C(=O)O | 60.4 | 2.8 | [1,3] hydrogen shift |
| O=C(O)CC(=O)/C=C/O | 62.0 | 3.9 | [1,3] hydrogen shift |
| O=C/C=C(\O)CC(=O)O | 62.6 | -3.1 | [1,3] hydrogen shift |
| O=C(O)CC(=O)/C=C\O | 63.3 | -3.9 | [1,3] hydrogen shift |
| O=CC/C(O)=C/C(=O)O | 64.3 | -2.7 | [1,3] hydrogen shift |
| CC(=O)CC=O.O=C=O | 75.3 | -6.5 | loss of carbon dioxide |